Lowest calculated barriers found (gas phase, no zero-point energy; products apart; from a machine-learned potential, ±0.6 kcal/mol)

product, barrier, reaction energy (kcal/mol)

C#CN(CF)/C(S)=C/C
C=C1S/C(=C\C)N1CF	27.8	-26.2
CC1C=[C-][N+](CF)=C1S	38.3	9.8  (ring closure (ring of 5))
C#C[NH+](CF)/C([S-])=C/C	38.7	31.2  ([1,3] hydrogen shift)
C#CN(CF)C(=S)CC	49.1	-13.2
C=[C-]/[N+](CF)=C(/S)C=C	56.5	26.4  ([1,6] hydrogen shift)
C=C=NCF.CC#CS	61.9	19.1